Calculated start, saddle point and product (gas phase, electronic energies; ±0.6 kcal/mol)

CC[C@]1(N)CC[C@H](C)C1 → CCC1=CCC(C)C1.N (loss of ammonia)

Start (Å)
C -2.036 1.371 -1.643
C -1.827 0.913 -0.207
C -0.802 -0.213 -0.038
N -1.193 -1.462 -0.708
C -0.568 -0.535 1.462
C 0.945 -0.425 1.698
C 1.564 -0.610 0.314
C 3.007 -0.153 0.212
C 0.591 0.171 -0.562
H -1.114 1.762 -2.073
H -2.787 2.158 -1.694
H -2.382 0.554 -2.278
H -1.504 1.762 0.401
H -2.779 0.574 0.214
H -1.371 -1.292 -1.690
H -2.060 -1.807 -0.311
H -0.916 -1.547 1.666
H -1.131 0.143 2.105
H 1.314 -1.140 2.432
H 1.199 0.575 2.060
H 1.491 -1.665 0.039
H 3.648 -0.718 0.889
H 3.394 -0.281 -0.799
H 3.093 0.904 0.473
H 0.700 -0.042 -1.626
H 0.760 1.243 -0.413

Saddle point (Å), 71.7 kcal/mol above the start
C -2.176 1.272 -1.564
C -1.860 0.951 -0.108
C -0.772 -0.083 0.108
N -1.289 -1.462 -0.504
C -0.490 -0.535 1.519
C 1.011 -0.379 1.736
C 1.598 -0.534 0.330
C 3.026 -0.046 0.166
C 0.584 0.237 -0.520
H -1.296 1.648 -2.083
H -2.957 2.028 -1.637
H -2.526 0.391 -2.108
H -1.530 1.857 0.404
H -2.762 0.620 0.415
H -0.729 -1.842 -1.265
H -2.273 -1.462 -0.768
H -1.077 -1.862 0.524
H -1.123 -0.062 2.270
H 1.431 -1.112 2.426
H 1.301 0.615 2.114
H 1.551 -1.595 0.058
H 3.704 -0.597 0.818
H 3.378 -0.167 -0.860
H 3.099 1.011 0.425
H 0.652 0.035 -1.592
H 0.761 1.309 -0.382

Product (Å), 10.8 kcal/mol from the start
C -2.290 1.214 -1.368
C -1.805 1.529 0.046
C -0.572 0.775 0.427
N -1.435 -2.442 -0.976
C -0.409 -0.007 1.501
C 0.988 -0.554 1.600
C 1.565 -0.293 0.195
C 3.060 -0.035 0.174
C 0.712 0.860 -0.364
H -1.572 1.555 -2.114
H -3.236 1.714 -1.569
H -2.427 0.143 -1.506
H -1.604 2.602 0.124
H -2.592 1.307 0.769
H -0.630 -3.038 -1.118
H -2.169 -3.031 -0.605
H -1.190 -1.780 -0.249
H -1.175 -0.180 2.246
H 1.023 -1.611 1.870
H 1.561 -0.015 2.363
H 1.351 -1.176 -0.414
H 3.612 -0.883 0.582
H 3.417 0.141 -0.840
H 3.303 0.843 0.774
H 0.557 0.772 -1.439
H 1.192 1.829 -0.188

Bond lengths, start to saddle to product (Å; atoms in order): C3-N4 1.47, 1.60, 3.61; C5-H17 1.09, 1.76, 2.61; N4-H17 2.39, 1.12, 1.01


CC(C)B(O)CCl → C=CC.OBCCl (loss of propene)

Start (Å)
C 1.045 0.544 1.193
C 0.047 0.596 0.025
C -1.194 1.395 0.420
B -0.267 -0.873 -0.456
O -1.445 -1.497 -0.207
C 0.793 -1.724 -1.270
Cl 0.759 -1.037 -2.937
H 1.959 0.016 0.923
H 0.609 0.038 2.057
H 1.323 1.550 1.507
H 0.541 1.109 -0.805
H -1.691 0.954 1.289
H -0.934 2.416 0.697
H -1.918 1.448 -0.395
H -2.077 -0.931 0.243
H 1.816 -1.624 -0.921
H 0.536 -2.775 -1.361

Saddle point (Å), 48.0 kcal/mol above the start
C 0.851 0.414 1.239
C 0.147 0.908 0.129
C -1.248 1.456 0.243
B 0.157 -0.852 0.107
O -1.088 -1.409 0.494
C 0.890 -1.299 -1.240
Cl -0.116 -0.837 -2.671
H 0.995 -1.168 1.000
H 0.350 0.314 2.193
H 1.929 0.460 1.278
H 0.743 1.282 -0.693
H -1.766 1.032 1.099
H -1.222 2.541 0.355
H -1.826 1.230 -0.653
H -1.752 -1.256 -0.180
H 1.863 -0.837 -1.392
H 0.999 -2.378 -1.307

Product (Å), 24.9 kcal/mol from the start
C 0.983 1.030 1.219
C 0.314 1.553 0.192
C -1.169 1.735 0.155
B 0.110 -1.843 0.271
O -1.200 -1.662 0.501
C 0.744 -1.706 -1.168
Cl -0.444 -1.134 -2.388
H 0.801 -2.171 1.184
H 0.468 0.694 2.110
H 2.059 0.932 1.200
H 0.865 1.879 -0.684
H -1.633 1.347 1.059
H -1.424 2.791 0.057
H -1.599 1.224 -0.707
H -1.662 -1.401 -0.306
H 1.570 -1.000 -1.172
H 1.123 -2.664 -1.523

Bond lengths, start to saddle to product (Å; atoms in order): C1-H8 1.09, 1.61, 3.21; C2-B4 1.58, 1.76, 3.40; B4-H8 2.77, 1.27, 1.19